Loss of hydrogen sulfide: 10 computed examples (gas phase, electronic energies; products apart; closed-shell steps only; machine-learned potential)

(barrier, reaction energy; kcal/mol)
CCC(N)(S)N(C)O → CCC(=N)N(C)O.S: 28.2 ± 0.6, 8.0 ± 0.6
CO[C@@](O)(S)[C@H](C)Br → COC(=O)C(C)Br.S: 30.1 ± 0.6, -6.9 ± 0.6
FC1(S)CCN1 → FC1=NCC1.S: 48.3 ± 0.4, 15.8 ± 0.4
CC[C@@](O)(S)[C@@H](O)CO → CCC(=O)C(O)CO.S: 49.1 ± 0.6, 6.2 ± 0.6
FC1(S)CCN1 → FC1=CCN1.S: 54.5 ± 0.4, 29.7 ± 0.4
NNC(N)(S)CO → N/N=C(/N)CO.S: 57.1 ± 0.5, 6.7 ± 0.5
CC1(S)COCO1 → CC1=COCO1.S: 58.1 ± 0.5, 21.1 ± 0.5
CC1(C)CC(S)C1 → CC1(C)C=CC1.S: 71.0 ± 0.5, 26.3 ± 0.5
C/C(N)=C1/SC[C@@H](S)[C@@H]1O → C/C(N)=C1/SCC=C1O.S: 79.2 ± 2.1, 19.0 ± 0.7
C/C(N)=C(\S)CP → CC(N)=C=CP.S: 85.1 ± 0.5, 35.8 ± 0.5